Lowest calculated barriers found (gas phase, electronic energies; reactants and products apart; closed-shell steps only)

COC1C=C1C.O=C/C=C/CF

| product | barrier (kcal/mol) | reaction energy (kcal/mol) | kind |
|---|---|---|---|
| CO[C@@H]1[C@H]2OC=C[C@@H](CF)[C@@]12C | 21.6 ± 0.9 | -46.3 ± 0.8 | [4+2] cycloaddition |
| C=C1[C@@H]([C@H](O)/C=C/CF)[C@H]1OC | 30.7 ± 0.8 | -18.5 ± 0.8 | addition |
| COC1=CC1(C)OC/C=C/CF | 42.9 ± 0.9 | -3.6 ± 0.8 | addition |

CON1[C@@H]2CP[C@@]21S

| product | barrier (kcal/mol) | reaction energy (kcal/mol) | kind |
|---|---|---|---|
| CO[N+]1=C(S)PC[CH-]1 | 39.4 ± 2.1 | +2.5 ± 0.6 | ring opening |
| CONC1CP=C1S | 42.6 ± 0.6 | -16.1 ± 0.6 |  |
| CO/N=C/CPC=S | 50.7 ± 0.6 | -21.9 ± 0.6 |  |
| CON1C(=S)C1CP | 65.0 ± 0.7 | +6.8 ± 0.6 |  |

CC#CC(C)=S.S=C(Cl)C1CS1

| product | barrier (kcal/mol) | reaction energy (kcal/mol) | kind |
|---|---|---|---|
| CC1=C=C(C)SC(Cl)(C2CS2)S1 | 12.5 ± 0.9 | -17.5 ± 0.9 | [4+2] cycloaddition |
| CC#C/C(C)=[S+]\CC([S-])C(=S)Cl | 23.7 ± 2.2 | +18.0 ± 2.2 |  |
| C=C=C(S[C@@H](Cl)[C@@H]1CS1)C(C)=S | 28.7 ± 0.9 | -19.1 ± 0.8 | addition |

CCN(C)CC1CCN1

| product | barrier (kcal/mol) | reaction energy (kcal/mol) | kind |
|---|---|---|---|
| C=C.CCN(C)CC=N | 57.8 ± 2.1 | +12.2 ± 0.6 | retro-[2+2] cycloaddition |